Loss of formaldehyde, calculated barrier and reaction energy (gas phase, electronic energies; products apart; closed-shell steps only; machine-learned potential, ±0.6 kcal/mol)

(barrier, reaction energy; kcal/mol)
N=C(C(=O)CO)C1CC1>>C=O.N=C(C=O)C1CC1  109  26
COCC(=O)CO>>C=O.COCC=O  108  27
O=C(CO)COc1ccccc1>>C=O.O=CCOc1ccccc1  109  27
N#Cc1ccc(CC(=O)CO)cc1>>C=O.N#Cc1ccc(CC=O)cc1  107  27
O=C(CO)CB(O)O>>C=O.O=CCB(O)O  111  27
CO[C@@H](C)[C@@H](C=O)CCC=O>>C=C[C@H](C=O)[C@H](C)OC.C=O  80  32
CC(=O)CCC(=O)CO>>C=O.CC(=O)CCC=O  109  27
COC(=O)CC(=O)C(O)C(=O)OC>>C=O.COC(=O)C(O)C(=O)C[C]O  110  86
C=C(C)CC(=O)CO>>C=C(C)CC=O.C=O  108  27
C/N=C(\C)C(C)(O)CO>>C=O.CN/C(C)=C(/C)O  40  28
CN(N)CCO>>C=O.CN(C)N  98  23
O=C(CO)CCF>>C=O.O=CCCF  108  26
COC1(CNN)C=NCCN1>>C=O.NNCC1=CNCCN1  47  11
COCOC1(Cl)CN1C>>C=O.COC1(Cl)CN1C  82  15
C=C(C)C(=C)/C(=C/Cl)COC>>C=C(C)C(=C)C(=C)CCl.C=O  51  8
CCC(=O)C(O)CCO>>C=O.CCC(=O)C(C)O  96  19
CSCC(=O)CO>>C=O.CSCC=O  107  26
C/N=C(\C)C(C)=C=COC>>C#CC(C)/C(C)=N/C.C=O  58  17
B[C@@H]1COC[C@@H]1C=O>>C=O.[BH2-]1[C@@H]2C[O+]=C[C@H]12  68  23
C=C=C(OC)C(C)P>>C=O.CC#CC(C)P  51  10
COC(O)C(=O)CCF>>C=O.O/C=C(/O)CCF  63  29
CC#CCC(=O)CO>>C=O.CC#CCC=O  108  27
O=C(CO)Cc1ccc(F)cc1>>C=O.O=CCc1ccc(F)cc1  107  26
O=C(CO)CC(F)(F)F>>C=O.O=CCC(F)(F)F  104  26
CC(OCO)P(C)O>>C=O.CC(O)P(C)O  49  16